Calculated barriers (electronic energies, gas phase; from a machine-learned potential)

product, barrier (kcal/mol)

N#COCN=C1NN1
C=NC1(N=C=O)NN1	19.0 ± 0.6
N#CO/C=N/C(=N)N	38.3 ± 2.1
N#COC/N=C1\[N-][NH2+]1	40.0 ± 0.6


CC1=C(CBr)[C@]2([C@H](C)Cl)ON12
CC1=N[C@@]2([C@H](C)Cl)O[C@@]12CBr	4.0 ± 0.8
Cc1noc(C(C)Cl)c1CBr	27.5 ± 0.8


C=C(OCC)[SiH](C)C[SiH2]C
C=C.C[SiH2]C[SiH](C)C(C)=O	53.0 ± 0.7
C=C[Si](C)(C[SiH2]C)OCC	67.7 ± 0.7
C=C.C=C(O)[SiH](C)C[SiH2]C	69.9 ± 0.7
C=C(C)[SiH](C[SiH2]C)OCC	70.8 ± 0.7
CCCC(=O)[SiH](C)C[SiH2]C	74.4 ± 2.1